Loss of acetic acid, calculated barrier and reaction energy (gas phase, no zero-point energy; products apart, ions in contact; closed-shell steps only)

barrier, reaction energy in eV
- C=C(C)C(F)(F)OC(C)O → CC(=O)O.CC(C)=C(F)F: 2.39 ± 0.03, 0.12 ± 0.03
- CCC(F)(OC(C)=O)C1CC1 → CC(=O)O.CCC(F)=C1CC1: 2.48 ± 0.03, 1.31 ± 0.03
- CO/C=C(\C)OC(C)=O → C=C=COC.CC(=O)O: 2.71 ± 0.02, 1.17 ± 0.02
- CC(=O)CC#CSO → C=C=C=S.CC(=O)O: 2.71 ± 0.02, -0.32 ± 0.02
- CC(=O)OCC(C#N)C(=O)[O-] → C=C(C#N)C(=O)[O-].CC(=O)O: 2.61 ± 0.03, -0.29 ± 0.03
- CC(O)(O)OC(=N)Cl → CC(=O)O.NC(=O)Cl: 0.40 ± 0.03, -0.71 ± 0.02
- CC(=O)OCCC(=O)[O-] → C=CC(=O)[O-].CC(=O)O: 2.00 ± 0.02, -0.18 ± 0.02
- CC(=O)OC1=CCSC1 → C1=CCSC=1.CC(=O)O: 3.55 ± 0.03, 2.90 ± 0.03
- CCC(F)(OC(C)=O)C1CC1 → C/C=C(\F)C1CC1.CC(=O)O: 2.15 ± 0.03, 0.82 ± 0.03